Lowest calculated barriers found (electronic energies, gas phase; reactants and products apart)

Reactant: OCC(O)S
Product: O.OCC=S
Reaction energy: 55 ± 1 kJ/mol
Barrier: 178 ± 1 kJ/mol

Reactant: OCC(O)S
Product: O=CCO.S
Reaction energy: 52 ± 2 kJ/mol
Barrier: 207 ± 1 kJ/mol

Reactant: OCC(O)S
Product: O/C=C\O.S
Reaction energy: 82 ± 1 kJ/mol
Barrier: 276 ± 2 kJ/mol

Reactant: OCC(O)S
Product: OC(O)CS
Reaction energy: -36 ± 1 kJ/mol
Barrier: 297 ± 2 kJ/mol

Reactant: OCC(O)S
Product: C=C(O)S.O
Reaction energy: 47 ± 1 kJ/mol
Barrier: 317 ± 1 kJ/mol

---

Reactant: CO[C@@H]1OC(C)=C[C@]1(C)SP
Product: CO[C@@H]1O[C@@H](C)C=C1C.P=S
Reaction energy: 78 ± 3 kJ/mol
Barrier: 130 ± 3 kJ/mol

Reactant: CO[C@@H]1OC(C)=C[C@]1(C)SP
Product: CO[C@@H]1O[C@@]2(C)C[C@]1(C)SP2
Reaction energy: -59 ± 3 kJ/mol
Barrier: 202 ± 9 kJ/mol

Reactant: CO[C@@H]1OC(C)=C[C@]1(C)SP
Product: CO[C@@H]1O[C@@H](C)[C@@H]2PS[C@]12C
Reaction energy: -24 ± 3 kJ/mol
Barrier: 334 ± 4 kJ/mol

Reactant: CO[C@@H]1OC(C)=C[C@]1(C)SP
Product: CO/C=C(\SP)C(C)C(C)=O
Reaction energy: 23 ± 3 kJ/mol
Barrier: 370 ± 9 kJ/mol

Reactant: CO[C@@H]1OC(C)=C[C@]1(C)SP
Product: C=C=C[C@](C)(SP)[C@@H](O)OC
Reaction energy: 110 ± 3 kJ/mol
Barrier: 372 ± 3 kJ/mol

---

Reactant: CCC1=CC(C)=CN(C)C1
Product: CCC1=CC(C)C=[N+](C)[CH-]1
Reaction energy: 88 ± 3 kJ/mol
Barrier: 205 ± 3 kJ/mol

Reactant: CCC1=CC(C)=CN(C)C1
Product: CCC1=CN(C)CC(C)=C1
Reaction energy: -1 ± 3 kJ/mol
Barrier: 220 ± 3 kJ/mol

---

Reactant: CC=C=C(C)O.Nc1ccc[nH]1
Product: C/C=C1/[C@@H]2C=C[C@@](N)(N2)[C@@]1(C)O
Reaction energy: -88 ± 4 kJ/mol
Barrier: 96 ± 4 kJ/mol

Reactant: CC=C=C(C)O.Nc1ccc[nH]1
Product: CC=C=C(C)OC1CC=C(N)N1
Reaction energy: -7 ± 4 kJ/mol
Barrier: 183 ± 4 kJ/mol